Calculated reaction energies (gas phase, electronic energies; reactants and products apart; closed-shell steps only; from a machine-learned potential, ±0.7 kcal/mol)

reaction, reaction energy (kcal/mol)
CC(=O)C(C)C.FCC(=S)Cl>>CC(C)=C(C)OSC(Cl)CF  9.3
CC(=O)C(C)C.FCC(=S)Cl>>CC(C)C(C)OS/C(Cl)=C/F  10.3
CC(=O)C(C)C.FCC(=S)Cl>>CC(=O)C(C)(C)C(S)(Cl)CF  -16.7
CC(=O)C(C)C.FCC(=S)Cl>>CC(=O)C(C)(C)C(=S)CF.Cl  -4.5
C[C@H](O)CCSC[C@H](C)S>>C=CCCSCC(C)S.O  16.3
C[C@H](O)CCSC[C@H](C)S>>C/C=C/CSCC(C)S.O  14.2
C[C@H](O)CCSC[C@H](C)S>>C.CC(S)CSCCC=O  12.2
C#CC(N)(C[SiH2]O)OC>>C=C=C(N)C[SiH2]O.C=O  7.4
C#CC(N)(C[SiH2]O)OC>>COC1(C[SiH2]O)[C-]=C[NH2+]1  54.4
C#CC(N)(C[SiH2]O)OC>>COC=C=C(N)C[SiH2]O  -3.4
C#CC(N)(C[SiH2]O)OC>>C#CC(=N)OC.C[SiH2]O  7.7
C#CC(N)(C[SiH2]O)OC>>COC12C[SiH2]OC[C-]1[NH2+]2  35.3
CS.NCC1CN1>>NCC(CN)CS  -33.4
CS.NCC1CN1>>CCC(CN)NS  -26.3
C=P(C)(C)C.FC(F)(F)C1CN1>>CP(C)(C)(C)N1CC1C(F)(F)F  -8.4
C=P(C)(C)C.FC(F)(F)C1CN1>>C=P(C)(C)CC(CN)C(F)(F)F  -35.6
CC(C)=C1NCN1[SiH3]>>C=[NH+]C([N-][SiH3])=C(C)C  19.8
CC(C)=C1NCN1[SiH3]>>CC(C)=C1[N-]C[NH+]1[SiH3]  42.8
CC(C)=C1NCN1[SiH3]>>CC(C)C1=NCN1[SiH3]  -9.0